Computed reactions, easiest found (gas phase, no zero-point energy; relative to separate molecules; machine-learned potential, ±4 kJ/mol)

# C#CC#CCBr.CS/C(S)=C/Cl

| product | barrier (kJ/mol) | reaction energy (kJ/mol) | kind |
|---|---|---|---|
| C=C(C#CCBr)C(Cl)C(=S)SC | 98 | -188 | addition |